Lowest calculated barriers found (electronic energies, gas phase; products apart, ions in contact; closed-shell steps only; machine-learned potential)

{"reactant": "CC(C)C1C=CN=C1O", "reactions_kcal_mol": [{"product": "CC(C)C1=C(O)N=CC1", "reaction_energy": 4.3, "barrier": 34.4, "error": 0.6, "type": "[1,5] hydrogen shift"}, {"product": "CC(C)C1=CC=NC1O", "reaction_energy": 9.1, "barrier": 34.4, "error": 0.6, "type": "[1,5] hydrogen shift"}, {"product": "CC(C)C1C=CNC1=O", "reaction_energy": -12.2, "barrier": 40.7, "error": 0.6, "type": "[1,3] hydrogen shift"}, {"product": "CC(C)C1(O)C=CC=N1", "reaction_energy": 9.7, "barrier": 43.8, "error": 0.6, "type": "[1,5] shift of a group"}, {"product": "CC(C)C1C=NC(O)=C1", "reaction_energy": 6.0, "barrier": 54.9, "error": 0.6, "type": "[1,5] shift of a group"}, {"product": "C=CC.Oc1ccc[nH]1", "reaction_energy": 21.6, "barrier": 62.5, "error": 0.6, "type": "loss of propene"}, {"product": "CC(C)C/C=C\\N=C=O", "reaction_energy": -0.9, "barrier": 82.4, "error": 0.7}]}

{"reactant": "C=C/C(=N\\NC)OCCC", "reactions_kcal_mol": [{"product": "CCCOC1=CC[NH+](C)[N-]1", "reaction_energy": 22.1, "barrier": 36.1, "error": 0.7, "type": "ring closure (ring of 5)"}, {"product": "C/C=C(\\N=N\\C)OCCC", "reaction_energy": 5.9, "barrier": 72.1, "error": 2.1, "type": "[1,5] hydrogen shift"}]}

{"reactant": "NC(N)(F)OCO", "reactions_kcal_mol": [{"product": "C=O.N.NC(=O)F", "reaction_energy": 12.9, "barrier": 26.8, "error": 0.5}, {"product": "F.N=C(N)OCO", "reaction_energy": 4.8, "barrier": 30.0, "error": 0.5, "type": "loss of hydrogen fluoride"}, {"product": "C=O.NC(N)(O)F", "reaction_energy": 15.9, "barrier": 52.8, "error": 0.5, "type": "loss of formaldehyde"}]}

{"reactant": "CC1ON1C(=O)P", "reactions_kcal_mol": [{"product": "CC=O.O=C=NP", "reaction_energy": -51.4, "barrier": 26.4, "error": 0.5, "type": "loss of acetaldehyde"}, {"product": "CC(=O)NC(=O)P", "reaction_energy": -66.8, "barrier": 37.8, "error": 2.1}, {"product": "CC1ON1C(O)=P", "reaction_energy": 10.7, "barrier": 51.1, "error": 0.5, "type": "[1,3] hydrogen shift"}]}

{"reactant": "COC1(OC)[C@@H](C)[C@@H]1C", "reactions_kcal_mol": [{"product": "CCC(C)=C(OC)OC", "reaction_energy": -6.9, "barrier": 74.8, "error": 0.4}, {"product": "CO.COC1=C(C)C1C", "reaction_energy": 43.5, "barrier": 82.2, "error": 0.4, "type": "loss of methanol"}]}

{"reactant": "CCC1(C)CCONP1", "reactions_kcal_mol": [{"product": "CCC1(C)CCO[PH]1=N", "reaction_energy": -47.9, "barrier": 40.8, "error": 2.1, "type": "[1,2] shift of a group"}]}

{"reactant": "CCC(Br)(CC)CN", "reactions_kcal_mol": [{"product": "CCC1(CC)C[NH2+]1.[Br-]", "reaction_energy": 35.7, "barrier": 38.9, "error": 0.6, "type": "loss of bromide"}, {"product": "Br.CCC(=CN)CC", "reaction_energy": 19.3, "barrier": 47.7, "error": 0.6, "type": "loss of hydrogen bromide"}, {"product": "C=N.CCC(Br)CC", "reaction_energy": 23.7, "barrier": 106.4, "error": 0.6}, {"product": "CCC(Br)(C=N)CC.[H][H]", "reaction_energy": 31.1, "barrier": 109.2, "error": 0.6, "type": "loss of hydrogen"}]}

{"reactant": "CC(=N)[SiH2]C(=O)F", "reactions_kcal_mol": [{"product": "CC(=N)[SiH2]F.[C-]#[O+]", "reaction_energy": -31.3, "barrier": 17.3, "error": 0.5, "type": "loss of carbon monoxide"}, {"product": "CC(=N)[SiH2]O[C]F", "reaction_energy": 22.5, "barrier": 32.3, "error": 0.5, "type": "[1,2] shift of a group"}, {"product": "C/C(N)=[SiH]/C(=O)F", "reaction_energy": 11.3, "barrier": 47.2, "error": 0.5, "type": "[1,3] hydrogen shift"}, {"product": "C/C=[NH+]/[SiH]=C(\\[O-])F", "reaction_energy": 6.5, "barrier": 59.9, "error": 0.5}]}